Computed reactions and their energies (gas phase, no zero-point energy; reactants and products apart; closed-shell steps only)

From NC1(N)C=CCC(CCl)C1

| product | reaction energy (kJ/mol) |
|---|---|
| N.NC1=CC=CC(CCl)C1 | 44 ± 3 |
| N.N=C1C=CCC(CCl)C1 | 34 ± 3 |
| N[C@@]12C[C@@H](CCl)CC[C@@H]1N2 | 49 ± 3 |
| NC1(N)C[C@@]2(CCl)CC[C@@H]12 | 109 ± 3 |

From CC/C(=C/Cl)C(C)C

| product | reaction energy (kJ/mol) |
|---|---|
| CC/C=C(/Cl)C(C)C | -4 ± 2 |

From CN(C)/C=C/N.O

| product | reaction energy (kJ/mol) |
|---|---|
| CN(C)C(O)CN | -53 ± 2 |
| CN(C)CC(N)O | -72 ± 2 |

From CC(=O)[C@@]12C[C@@H]1O2

| product | reaction energy (kJ/mol) |
|---|---|
| C=C(C=O)C(C)=O | -216 ± 1 |
| C=CC(=O)C(C)=O | -217 ± 1 |
| CC(=O)C1C[C]O1 | 45 ± 1 |